Easiest reactions found, calculated (gas phase, no zero-point energy; products apart, ions in contact; closed-shell steps only; from a machine-learned potential)

From C[C@@H]1CCCO[C@@H](S)O1
1. CC(CCCO)OC=S; barrier 34.7 ± 0.6 kcal/mol, reaction energy 4.0 ± 0.6 kcal/mol
2. CC(O)CCCOC=S; barrier 38.0 ± 0.6 kcal/mol, reaction energy 4.0 ± 0.6 kcal/mol
3. C=CCCCOC(O)S; barrier 67.8 ± 0.6 kcal/mol, reaction energy 13.9 ± 0.6 kcal/mol
4. C/C=C/CCOC(O)S; barrier 68.6 ± 0.6 kcal/mol, reaction energy 11.8 ± 0.6 kcal/mol
5. C=CC[C@@H](C)O[C@@H](O)S; barrier 70.9 ± 0.6 kcal/mol, reaction energy 10.6 ± 0.6 kcal/mol
6. CC1CCCO1.O=CS; barrier 71.5 ± 0.6 kcal/mol, reaction energy 7.6 ± 0.6 kcal/mol
7. CCCCCOC(=O)S; barrier 90.6 ± 0.6 kcal/mol, reaction energy -18.1 ± 0.6 kcal/mol


From C=C(C#CC)CC([O-])S(C)(=O)=O
1. C=C1[C-]=C(C)OC(S(C)(=O)=O)C1; barrier 14.8 ± 0.8 kcal/mol, reaction energy 10.4 ± 0.8 kcal/mol
2. C=C(C#CC)CC(O)=S(C)(=O)[O-]; barrier 57.2 ± 0.9 kcal/mol, reaction energy 22.2 ± 0.8 kcal/mol


From C#CC([O-])CC=C
1. C=CCC=O.[C-]#C; barrier 14.4 ± 0.3 kcal/mol, reaction energy 11.4 ± 0.3 kcal/mol
2. C=CCC=C=C[O-]; barrier 20.4 ± 0.4 kcal/mol, reaction energy -14.7 ± 0.3 kcal/mol
3. C#CC(O)C[C-]=C; barrier 23.8 ± 0.3 kcal/mol, reaction energy 22.1 ± 0.3 kcal/mol
4. C#CC1C[CH-]CO1; barrier 24.9 ± 0.3 kcal/mol, reaction energy 24.0 ± 0.3 kcal/mol
5. C#CC(O)[CH-]C=C; barrier 32.1 ± 0.3 kcal/mol, reaction energy 8.4 ± 0.3 kcal/mol
6. [CH-]=C=C(O)CC=C; barrier 50.7 ± 0.3 kcal/mol, reaction energy 13.6 ± 0.3 kcal/mol


From CCOC(=O)PC
1. C=C.CPC(=O)O; barrier 53.4 ± 0.5 kcal/mol, reaction energy 18.5 ± 0.5 kcal/mol
2. CCO/C(O)=P\C; barrier 54.3 ± 0.5 kcal/mol, reaction energy 22.1 ± 0.5 kcal/mol
3. CCOP(C)C=O; barrier 56.7 ± 0.5 kcal/mol, reaction energy 6.8 ± 0.5 kcal/mol
4. CCO.CP=C=O; barrier 59.7 ± 0.5 kcal/mol, reaction energy 27.8 ± 0.5 kcal/mol
5. CCOC1OP1C; barrier 78.2 ± 2.1 kcal/mol, reaction energy 21.0 ± 0.5 kcal/mol


From CC1=CC(C)=C(CCO)C1C
1. CC1=CC(C)C(C)=C1CCO; barrier 30.7 ± 0.5 kcal/mol, reaction energy -0.8 ± 0.4 kcal/mol
2. CC1=C[C@@]2(C)OCC[C@@H]2[C@@H]1C; barrier 72.8 ± 0.5 kcal/mol, reaction energy 12.3 ± 0.5 kcal/mol


From C#CCCC(Cl)Br
1. Br.C#CC/C=C/Cl; barrier 56.2 ± 0.5 kcal/mol, reaction energy 19.9 ± 0.5 kcal/mol
2. C#CC/C=C/Br.Cl; barrier 61.7 ± 0.5 kcal/mol, reaction energy 18.5 ± 0.5 kcal/mol
3. C#CCC(Cl)CBr; barrier 77.0 ± 0.7 kcal/mol, reaction energy -1.9 ± 0.5 kcal/mol